Reactions found by calculation (gas phase, electronic energies; reactants and products apart; closed-shell steps only)

CNC#CC1=C(C)[O:1][CH:2]1O>>CNC#C/C(C(C)=[O:1])=[CH:2]\O
broken O1-C2
Ea = 13.7 ± 0.7 kcal/mol; ΔE = -25.2 ± 0.7 kcal/mol

CC1C(=S)[CH:2]=[CH:1]1.CS/[C:4](C)=N\[CH3:3]>>CS[C@@:4](C)(N=[CH2:3])[C@H:1]1[C@H](C)C(=S)[CH2:2]1
broken C3-H5; formed C1-C4, C2-H5
Ea = 29.1 ± 0.8 kcal/mol; ΔE = -21.5 ± 0.8 kcal/mol

C/C([PH:3]C(C)[N:2]=[CH2:1])=[CH:4]\NN>>CC1=[P:3][C@@H](C)[NH:2][CH2:1][C@H:4]1NN
broken P3-H5; formed C1-C4, N2-H5
Ea = 43.4 ± 0.7 kcal/mol; ΔE = -12.1 ± 0.7 kcal/mol

C=NC(C)P/C(=C/[NH:2][NH2:3])[CH3:1]>>C=NC(C)PC(C=[NH:2])=[CH2:1].[NH3:3]
broken C1-H4, N2-N3; formed N3-H4
Ea = 55.2 ± 2.1 kcal/mol; ΔE = -7.4 ± 0.7 kcal/mol

C[CH:2](N=[CH2:1])P/[C:3](C)=[CH:4]/NN>>C[C:2]1=N[CH2:1][C@@H:4](NN)[C@H:3](C)P1
broken C2-H5; formed C1-C4, C3-H5
Ea = 61.5 ± 0.7 kcal/mol; ΔE = -19.4 ± 0.7 kcal/mol

C=NC(C)P/[C:1](C)=C/[NH:2]N>>C=N[C@H](C)P[C@H:1](C)/C=[N:2]/N
broken N2-H3; formed C1-H3
Ea = 63.0 ± 0.7 kcal/mol; ΔE = -4.3 ± 0.7 kcal/mol

CC[CH2:1][CH:2](SC)[Br:3]>>CC/[CH:1]=[CH:2]/SC.[BrH:3]
broken C1-H4, C2-Br3; formed Br3-H4
Ea = 38.5 ± 0.5 kcal/mol; ΔE = 21.1 ± 0.5 kcal/mol

CS[CH:3]([CH2:2][CH2:1]C)[Br:4]>>CS[CH:3]=[CH2:2].C[CH2:1][Br:4]
broken C1-C2, C3-Br4; formed C1-Br4
Ea = 67.6 ± 0.5 kcal/mol; ΔE = 22.8 ± 0.5 kcal/mol

C/C=N\C1=C(CC)[C:1](=O)[O:2]1>>C/C=N\C(C(CC)=[C:1]=O)=[O:2]
broken C1-O2
Ea = 4.2 ± 0.7 kcal/mol; ΔE = -17.7 ± 0.7 kcal/mol

C1SC1O[C:2]#[CH:1].CO[NH:4]/C=[CH:3]\C>>CO/[N:4]=C/[C@@H:3](C)[C:2](O[C@H]1CS1)=[CH2:1]
broken N4-H5; formed C1-H5, C2-C3
Ea = 25.6 ± 0.8 kcal/mol; ΔE = -65.9 ± 0.8 kcal/mol

C1SC1O[C:2]#[CH:1].CON/[CH:4]=C\[CH3:3]>>CON[C@@H:4](C=[CH2:3])[C:2](O[C@H]1CS1)=[CH2:1]
broken C3-H5; formed C1-H5, C2-C4
Ea = 30.8 ± 0.8 kcal/mol; ΔE = -50.0 ± 0.8 kcal/mol

CBC1=CS[CH2:1][C:2]12C[S:3]2>>CBc1cs[cH:1][c:2]1C[SH:3]
broken C1-H4, C2-S3; formed S3-H4
Ea = 39.2 ± 0.6 kcal/mol; ΔE = -14.2 ± 0.6 kcal/mol

CB[C:1]1=CSC[C:2]12[CH2:3][S:4]2>>CB[C:1]1=CSC[C:2](=[S:4])[CH2:3]1
broken C1-C2, C3-S4; formed C1-C3
Ea = 58.6 ± 2.1 kcal/mol; ΔE = 0.5 ± 0.6 kcal/mol

CBC1=CS[CH2:1][C:2]12[CH2:3][S:4]2>>CBC1=CS[CH2:1][CH2:3][C:2]1=[S:4]
broken C1-C2, C3-S4; formed C1-C3
Ea = 74.0 ± 2.1 kcal/mol; ΔE = -3.2 ± 0.7 kcal/mol

CB[C:1]1=[CH:2]SCC12S[CH2:3]2>>CB[C@@:1]12[C@]3(CS[CH2:2]1)S[C@@H:3]32
broken C3-H4; formed C1-C3, C2-H4
Ea = 97.4 ± 2.1 kcal/mol; ΔE = 36.1 ± 0.6 kcal/mol

C[C:1](/C(=C\Cl)CN([SiH3])[PH2:3])=[NH:2]>>C[C:1]1([NH2:2])/C(=C\Cl)CN([SiH3])[PH:3]1
broken P3-H4; formed C1-P3, N2-H4
Ea = 38.0 ± 0.7 kcal/mol; ΔE = -11.5 ± 0.7 kcal/mol

C[C:1](/C(=C\Cl)CN(P)[SiH3:3])=[NH:2]>>C[CH:1]1/C(=C\Cl)CN(P)[SiH2:3][NH:2]1
broken Si3-H4; formed C1-H4, N2-Si3
Ea = 49.5 ± 0.7 kcal/mol; ΔE = -32.6 ± 0.7 kcal/mol

CC(=N)/[C:1](CN([SiH3])[PH2:3])=[CH:2]\Cl>>CC(=N)[C@@H:1]1CN([SiH3])[PH:3][C@H:2]1Cl
broken P3-H4; formed C1-H4, C2-P3
Ea = 50.6 ± 0.7 kcal/mol; ΔE = -21.5 ± 0.7 kcal/mol